Calculated reactions (gas phase, electronic energies)

N[O:1][C:2](CO)(B(O)S)[SH:3] → N[OH:1].OC[C:2](B(O)S)=[S:3] (fragmentation): broken O1-C2, S3-H4; formed O1-H4; Ea = 39.1 ± 0.7 kcal/mol

OCC(S)(B(O)[SH:3])[O:2][NH2:1] → OCC(S)(B(O)[S:3][NH2:1])[OH:2] (rearrangement): broken N1-O2, S3-H4; formed N1-S3, O2-H4; Ea = 62.8 ± 2.1 kcal/mol

NO[C:1](B(O)S)([SH:2])[CH2:3]O → NO[C:1](B(O)S)=[S:2].O[CH3:3] (loss of methanol): broken C1-C3, S2-H4; formed C3-H4; Ea = 79.4 ± 0.7 kcal/mol